Calculated reactions and barriers (electronic energies, gas phase; products apart; from a machine-learned potential, ±0.6 kcal/mol)

reactant: FC(F)CC(C=[N+]=[N-:2])=[O:1]
product: FC(F)Cc1cn[n:2][o:1]1
bonds: formed O1-N2
barrier: 10 kcal/mol
reaction energy: 7 kcal/mol

reactant: [N-]=[N+:4]=[CH:3][C:2](=O)[CH2:1]C(F)F
product: N#[N:4].O=[C:2]=[CH:3][CH2:1]C(F)F
bonds: broken C1-C2, C3-N4; formed C1-C3
barrier: 34 kcal/mol
reaction energy: -34 kcal/mol

reactant: O=C(C=[N+]=[N-:2])[CH2:1]C(F)F
product: O=C1C=N[NH:2][CH:1]1C(F)F
bonds: broken C1-H3; formed C1-N2, N2-H3
barrier: 63 kcal/mol
reaction energy: -4 kcal/mol

reactant: [N-]=[N+]=CC(=O)[CH2:1][CH:2](F)[F:3]
product: [FH:3].[N-]=[N+]=CC(=O)/[CH:1]=[CH:2]/F
bonds: broken C1-H4, C2-F3; formed F3-H4
barrier: 64 kcal/mol
reaction energy: 20 kcal/mol

reactant: O=C(C=[N+]=[N-:1])C[CH:2](F)F
product: O=C1C=N[NH:1][C:2](F)(F)C1
bonds: broken C2-H3; formed N1-C2, N1-H3
barrier: 67 kcal/mol
reaction energy: -13 kcal/mol

reactant: O=[C:2](C=[N+]=[N-:3])[CH2:1]C(F)F
product: O=[C:2]=C/N=[N:3]\[CH2:1]C(F)F
bonds: broken C1-C2; formed C1-N3
barrier: 71 kcal/mol
reaction energy: 29 kcal/mol